Calculated relative energies of isomers, kJ/mol (gas phase, electronic energies; best shapes found; machine-learned potential)

O=NC1=NC=CCC1O  0
O=NC1=NCC=CC1O  6 ± 9
O=C/C=C\CN=C=NO  38 ± 9
O=NC1=NCC[C@H]2O[C@@H]12  53 ± 9
O=C/C=C\C/N=C/N=O  69 ± 9
C=CC/N=C(\C=O)N=O  97 ± 9

NC(=O)C=C=C(F)Cl  0
N[C]/C(C=O)=C(/F)Cl  119 ± 2
N[C@]12O[C@H]1/C2=C(\F)Cl  294 ± 2

C/C=C(F)/N=C/Cl  0
C[C@H]1C(F)=N[C@@H]1Cl  14 ± 2
C[C@@H]1C=N[C@@]1(F)Cl  34 ± 2
CC1=C(F)NC1Cl  60 ± 2

CSCC(=O)CCC=N  0
CSC/C(O)=C/CC=N  35 ± 3
CSCC(=O)[C@H]1C[C@H]1N  38 ± 3
CSC/C(O)=C1\CC1N  130 ± 3

C[C@H]1/C(=C/N)[C@@H]2CP12  0
C=C1PC(C)/C1=C/N  11 ± 2
C#C/C(=C\N)C(C)P  77 ± 2
C=C=C(C=N)C(C)P  82 ± 2

N/C=C(/C[BH2-][OH2+])OC=O  0
BC[C@H](O)[C@@H](N)OC=O  22 ± 3
BC[C@H](OC=O)[C@@H](N)O  28 ± 3